Lowest calculated barriers found (gas phase, no zero-point energy; products apart; closed-shell steps only)

From CC1OCC1(C)C
- C=CC(C)(C)CO: barrier 63.7 ± 0.3 kcal/mol, ΔE = -4.4 ± 0.3 kcal/mol
- C=O.CC=C(C)C: barrier 64.4 ± 0.3 kcal/mol, ΔE = 12.2 ± 0.3 kcal/mol  (retro-[2+2] cycloaddition)
- C=C(C)C.CC=O: barrier 64.6 ± 0.3 kcal/mol, ΔE = 4.4 ± 0.3 kcal/mol  (retro-[2+2] cycloaddition)
- C=COC=C(C)C.[H][H]: barrier 107.9 ± 2.0 kcal/mol, ΔE = 33.2 ± 0.3 kcal/mol  (loss of hydrogen)